Easiest reactions found, calculated (electronic energies, gas phase; relative to the pair in contact; products in contact)

N#Cc1ccc(/C=C/O)cc1.[OH3+]
* N#CC1=CC/C(=C\C=[OH+])C=C1.O, barrier 9 ± 4 kJ/mol, reaction energy -36 ± 4 kJ/mol


C=[OH+].O/C=C/c1ccc(C(F)(F)F)cc1
* OCF.[OH+]=CC=c1ccc(=C(F)F)cc1, barrier 14 ± 4 kJ/mol, reaction energy -71 ± 4 kJ/mol


CS/C=C/O.[Br-]
* CBr.O/C=C/[S-], barrier 192 ± 2 kJ/mol, reaction energy 169 ± 2 kJ/mol
* C[S-].O/C=C\Br, barrier 268 ± 2 kJ/mol, reaction energy 202 ± 2 kJ/mol


C=C/C=C\O.[NH4+]
* C/C=C/C=[OH+].N, barrier 74 ± 2 kJ/mol, reaction energy 57 ± 2 kJ/mol